Isomers, calculated energies in kcal/mol (electronic energies, gas phase; best shapes found; machine-learned potential, ±0.6 kcal/mol)

CC(=O)CC(C)(N)C#N < C=C1CC(C)(N)C(=N)O1 < C[C@@]1(O)C[C@@](C)(C#N)N1 < CC(=O)[C@@H]1C(=N)[C@]1(C)N
0.0, 7.6, 13.2, 36.6

C[C@@H](P)[C@@H](C)/C=C/C=O < C[C@@H]1[C@@H](C)P[C@@H]1/C=C\O < C[C@@H](P)[C@@H](C)C=C=CO
0.0, 4.1, 24.2

O=C1CC(=O)N2OCCC12 < O=C/C=C(\O)C1=NOCC1 < O=CCC(=O)C1=NOCC1 < O=C(/C=C/O)C1=NOCC1 < O=C1C=COC12CCON2 < C/C=C(\N=O)C(=O)CC=O < C=CC(N=O)C(=O)CC=O < O=C1CCON2OCC=C12
0.0, 8.3, 11.2, 13.4, 18.1, 38.0, 46.1, 56.1

C=NCNNCO < CN1CNNCO1 < C=NNCN(C)O < C=NNC[NH+](C)[O-] < CN1[CH-]N[NH2+]CO1 < CN1C[NH2+]N[CH-]O1
0.0, 18.1, 25.9, 37.4, 91.9, 95.8

C/C=C(\N)C(C)=N < C=C(N)/C(N)=C/C < C/C=C(\[NH-])C(C)=[NH2+]
0.0, 7.1, 32.1

C/C(=N/O)C1CCC1 < CCC/C=C(\C)N=O < C/C(=[NH+]/[O-])C1CCC1 < CC(N=O)C1CCC1
0.0, 6.7, 10.5, 16.7